Lowest calculated barriers found (gas phase, no zero-point energy; products in contact; closed-shell steps only; from a machine-learned potential)

**C[CH+]CC(N)=O**

| product | barrier (kcal/mol) | reaction energy (kcal/mol) | kind |
|---|---|---|---|
| CC1CC(=[NH2+])O1 | 2.2 ± 0.4 | -30.8 ± 0.4 | ring closure (ring of 4) |
| CC1CC(=O)[NH2+]1 | 5.2 ± 0.4 | -21.1 ± 0.4 | ring closure (ring of 4) |
| C/C=C/C(=[NH2+])O | 14.6 ± 0.4 | -40.1 ± 0.4 | [1,3] hydrogen shift |

**C=CC[C+](C)c1ccccc1**

| product | barrier (kcal/mol) | reaction energy (kcal/mol) | kind |
|---|---|---|---|
| [CH2+]/C=C/C(C)c1ccccc1 | 20.3 ± 0.5 | 6.2 ± 0.5 | [1,2] hydrogen shift |
| C=C[C@@H]1[C@@H](C)C12C=C[CH+]C=C2 | 27.5 ± 0.5 | 8.0 ± 0.5 |  |
| [CH2+]/C=C(\C)Cc1ccccc1 | 41.3 ± 0.5 | 3.4 ± 0.5 |  |
| C=CCC[CH+]c1ccccc1 | 47.6 ± 0.4 | 5.9 ± 0.4 |  |

**C[C+](CS(C)=O)C(C)(C)C**

| product | barrier (kcal/mol) | reaction energy (kcal/mol) | kind |
|---|---|---|---|
| C[S+]1CC(C)(C(C)(C)C)O1 | 5.9 ± 0.7 | -15.8 ± 0.7 | ring closure (ring of 4) |
| CC1C[S+](C)OC(C)(C)C1 | 22.9 ± 0.7 | -36.2 ± 0.7 |  |
| CC(C)(C)C(C)(C)C[S+]=O | 32.2 ± 0.7 | 10.3 ± 0.7 | [1,3] shift of a group |

**C[CH+]CC(=O)O**

| product | barrier (kcal/mol) | reaction energy (kcal/mol) | kind |
|---|---|---|---|
| CC(O)CC#[O+] | 2.4 ± 0.2 | -13.6 ± 0.2 | [1,3] shift of a group |
| C=CCC#[O+].O | 11.2 ± 0.3 | -6.5 ± 0.2 | loss of water |
| [O+]#CCCCO | 14.0 ± 0.2 | -17.7 ± 0.2 |  |
| C=CCC(O)=[OH+] | 16.1 ± 0.2 | -23.0 ± 0.2 |  |
| C/C=C/C(O)=[OH+] | 21.4 ± 0.2 | -30.6 ± 0.2 | [1,3] hydrogen shift |
| C/C=C/C#[O+].O | 30.6 ± 0.2 | -15.5 ± 0.3 | loss of water |

**C[C+](C)C1CC1**

| product | barrier (kcal/mol) | reaction energy (kcal/mol) | kind |
|---|---|---|---|
| C=C([CH2+])C(C)C | 34.5 ± 0.2 | 21.4 ± 0.3 |  |
| C[CH+]C=C(C)C | 39.9 ± 0.2 | -8.2 ± 0.2 |  |

**Cc1ccc([C+](C)C)cc1**

| product | barrier (kcal/mol) | reaction energy (kcal/mol) | kind |
|---|---|---|---|
| C=C1C=CC(=C(C)C)[CH+]C1 | 68.2 ± 0.6 | 34.6 ± 0.4 |  |
| C[C+]1C=C[C@@]23[C@H]1[C@@H]2C3(C)C | 89.7 ± 0.5 | 57.5 ± 0.4 |  |

**C[C+](C)Br**

| product | barrier (kcal/mol) | reaction energy (kcal/mol) | kind |
|---|---|---|---|
| CC1C[Br+]1 | 36.9 ± 0.3 | 1.9 ± 0.3 |  |
| CC[CH+]Br | 38.1 ± 0.3 | 12.7 ± 0.3 |  |

**C[CH+]CCc1ccccc1**

| product | barrier (kcal/mol) | reaction energy (kcal/mol) | kind |
|---|---|---|---|
| CCC[CH+]c1ccccc1 | 4.7 ± 0.4 | -17.9 ± 0.4 | [1,3] hydrogen shift |